Calculated reactions, lowest barriers found (gas phase, electronic energies; products apart; closed-shell steps only)

C=C1CC(SNC)C1=O

| product | reaction energy (kcal/mol) | barrier (kcal/mol) | kind |
|---|---|---|---|
| C=C=C=O.C=CSNC | +46.2 ± 0.7 | 63.9 ± 0.7 | retro-[2+2] cycloaddition |
| C/N=[S+]/C1CC(C)=C1[O-] | +38.8 ± 2.1 | 65.8 ± 2.1 | [1,6] hydrogen shift |
| C=CCC(=C=O)SNC | +1.1 ± 0.6 | 73.2 ± 0.7 |  |